Calculated reaction path (electronic energies, gas phase; ±2 kJ/mol)

COC(CCl)C(C)=C=C=O → CC#CC=O.CO/C=C\Cl

Reactant (Å):
C 1.755 -0.990 1.703
O 1.188 -0.031 0.837
C 0.170 -0.538 0.015
C -1.030 -1.080 0.784
Cl -1.740 0.163 1.844
C -0.265 0.547 -0.949
C 0.221 1.935 -0.688
C -1.074 0.196 -1.956
C -1.711 0.724 -2.961
O -2.353 0.989 -3.898
H 2.642 -0.536 2.133
H 2.041 -1.894 1.158
H 1.071 -1.259 2.511
H 0.552 -1.383 -0.578
H -0.756 -1.919 1.416
H -1.795 -1.388 0.077
H -0.186 2.626 -1.419
H 1.310 1.959 -0.712
H -0.069 2.237 0.319

Transition state (Å), 263 kJ/mol above it:
C 1.138 -0.257 2.244
O 0.548 0.390 1.123
C 0.023 -0.518 0.225
C -1.248 -1.049 0.448
Cl -2.219 -0.468 1.756
C 0.112 0.685 -1.348
C 1.526 1.114 -1.407
C -0.987 0.888 -1.955
C -2.275 0.335 -1.722
O -3.366 0.402 -2.201
H 1.517 0.527 2.891
H 1.963 -0.899 1.924
H 0.400 -0.853 2.782
H 0.747 -1.209 -0.210
H -1.506 -2.039 0.104
H -2.055 -0.367 -0.776
H 1.741 1.562 -2.374
H 2.195 0.270 -1.245
H 1.718 1.840 -0.620

Product (Å), at 99 kJ/mol:
C 2.293 -1.181 1.332
O 0.954 -0.747 1.132
C 0.213 -1.621 0.414
C -1.113 -1.699 0.495
Cl -2.044 -0.730 1.567
C -0.491 1.823 -0.929
C 0.745 2.353 -0.371
C -1.516 1.364 -1.375
C -2.756 0.756 -1.795
O -3.126 0.679 -2.946
H 2.811 -0.376 1.841
H 2.785 -1.384 0.379
H 2.312 -2.077 1.953
H 0.748 -2.255 -0.284
H -1.670 -2.368 -0.139
H -3.362 0.346 -0.974
H 1.528 2.380 -1.127
H 1.069 1.723 0.456
H 0.590 3.364 0.003

Changing bonds at start, saddle and product (Å; atoms numbered as listed): C3-C6 1.52, 1.98, 3.76; C4-H16 1.09, 1.62, 3.38; C9-H16 3.70, 1.20, 1.10


CC(=O)CCN → C=C(C)O.C=N

Reactant (Å):
C -0.102 0.202 -0.922
C 0.163 1.061 0.288
O -0.740 1.633 0.863
C 1.584 1.122 0.787
C -0.472 -1.224 -0.467
N -1.703 -1.344 0.295
H 0.783 0.158 -1.559
H -0.931 0.631 -1.482
H 1.621 1.628 1.747
H 2.196 1.660 0.063
H 1.999 0.117 0.874
H -0.555 -1.858 -1.348
H 0.344 -1.633 0.133
H -2.497 -1.118 -0.290
H -1.718 -0.673 1.053

Transition state (Å), 188 kJ/mol above it:
C 0.016 0.655 -1.096
C 0.137 0.910 0.251
O -0.893 0.894 1.040
C 1.484 1.031 0.905
C -0.538 -1.490 -0.479
N -1.577 -1.308 0.304
H 0.890 0.656 -1.730
H -0.951 0.736 -1.570
H 1.524 1.961 1.471
H 2.294 1.019 0.181
H 1.617 0.216 1.619
H -0.646 -1.781 -1.516
H 0.423 -1.671 -0.018
H -2.438 -1.235 -0.227
H -1.368 -0.233 0.901

Product (Å), at 98 kJ/mol:
C 0.500 0.997 -1.033
C 0.610 0.937 0.299
O -0.340 0.430 1.123
C 1.792 1.414 1.071
C -1.381 -2.215 -0.552
N -2.142 -1.229 -0.297
H 1.303 1.417 -1.617
H -0.387 0.649 -1.543
H 1.485 2.176 1.787
H 2.549 1.829 0.410
H 2.224 0.590 1.638
H -1.728 -3.152 -0.982
H -0.323 -2.119 -0.330
H -3.110 -1.424 -0.542
H -1.078 0.061 0.602

Bond lengths, start to saddle to product (Å; atoms in order): C1-C5 1.54, 2.30, 3.75; N6-H15 1.01, 1.25, 1.90; O3-H15 2.51, 1.23, 0.98